Lowest calculated barriers found (gas phase, no zero-point energy; reactants and products apart; closed-shell steps only)

CC(=S)CF.CCC(F)CC

| product | reaction energy (kcal/mol) | barrier (kcal/mol) |
|---|---|---|
| CCC(CC)SC(C)(F)CF | -17.7 ± 0.8 | 52.1 ± 0.8 |
| C.CCC(F)(CC)C(=S)CF | -0.2 ± 0.8 | 83.2 ± 0.8 |
| CCC(F)(CC)C(C)=S.CF | -1.8 ± 0.8 | 89.4 ± 0.8 |

O=CCCC(=O)S

| product | reaction energy (kcal/mol) | barrier (kcal/mol) |
|---|---|---|
| O=CCCC(O)=S | 3.7 ± 0.5 | 31.8 ± 0.5 |
| O=C1CCC(S)O1 | -10.5 ± 0.5 | 38.8 ± 0.5 |
| OC1CCC(=S)O1 | -1.6 ± 0.5 | 41.6 ± 0.5 |
| O=C1CCC(O)S1 | -10.6 ± 0.5 | 43.9 ± 0.5 |
| OC1CC=C(S)O1 | 12.4 ± 0.5 | 48.7 ± 0.5 |
| OC1(S)CC=CO1 | 13.2 ± 0.5 | 48.9 ± 0.5 |
| CCC=O.O=C=S | -6.3 ± 0.5 | 72.1 ± 0.5 |
| O=CC/C=C(\O)S | 16.7 ± 0.5 | 76.7 ± 0.5 |

O=C1OC1(S)C1(F)CC1

| product | reaction energy (kcal/mol) | barrier (kcal/mol) |
|---|---|---|
| O=C(O)C(=S)C1(F)CC1 | -24.4 ± 0.6 | 10.9 ± 0.6 |
| O=C(S)C1(F)CC1.[C-]#[O+] | -22.9 ± 0.6 | 23.3 ± 0.6 |

C#CC(=O)O.C=P(C)(C)C

| product | reaction energy (kcal/mol) | barrier (kcal/mol) |
|---|---|---|
| CP1(C)(C)CC=C1C(=O)O | -34.5 ± 0.7 | 4.7 ± 0.7 |
| C=P(C)(C)CC=C=C(O)O | -7.2 ± 0.7 | 68.7 ± 0.8 |

O=C(Cl)CCC(=O)B(O)O

| product | reaction energy (kcal/mol) | barrier (kcal/mol) |
|---|---|---|
| Cl.O=C=CCC(=O)B(O)O | 28.2 ± 0.7 | 47.8 ± 0.7 |
| OB(O)C1=CCC(O)(Cl)O1 | 6.1 ± 0.7 | 56.2 ± 0.7 |
| O=C(Cl)C/C=C(/O)B(O)O | 3.4 ± 0.7 | 66.9 ± 0.7 |
| O=C(C/C=C(/O)Cl)B(O)O | 18.8 ± 0.7 | 82.2 ± 0.7 |
| O=C(CCCl)B(O)O.[C-]#[O+] | 10.3 ± 0.7 | 84.3 ± 0.7 |

CC(=O)C(=O)CCC(=O)C(N)=O

| product | reaction energy (kcal/mol) | barrier (kcal/mol) |
|---|---|---|
| CC(=O)C1=CCC(O)(C(N)=O)O1 | 5.5 ± 0.8 | 48.1 ± 0.9 |
| CC(=O)C(=O)CCC(=O)C(=N)O | 14.7 ± 0.8 | 51.8 ± 0.8 |
| CC(=O)C(=O)CCC1(O)OC1=N | 44.7 ± 0.8 | 52.8 ± 0.8 |
| CC1(O)O/C1=C/CC(=O)C(N)=O | 35.4 ± 0.8 | 60.3 ± 0.9 |
| C=C(O)C(=O)CCC(=O)C(N)=O | 4.2 ± 0.8 | 73.0 ± 0.9 |
| CC(=O)C(=O)C/C=C(\O)C(N)=O | 5.8 ± 0.8 | 79.5 ± 0.8 |

C#Cc1ccc(OC)cc1.C=CC=C

| product | reaction energy (kcal/mol) | barrier (kcal/mol) |
|---|---|---|
| C#C[C@@]12C=C[C@@](OC)(C=C1)[C@H](C=C)C2 | 10.3 ± 0.6 | 36.0 ± 0.6 |
| C#CC1=C[C@H]2C(OC)=C[C@@H]1C[C@H]2C=C | 1.1 ± 0.6 | 36.4 ± 0.6 |

C#C.C#N

| product | reaction energy (kcal/mol) | barrier (kcal/mol) |
|---|---|---|
| C1=CN=C1 | 21.9 ± 0.3 | 70.0 ± 0.3 |
| C=CC#N | -44.1 ± 0.3 | 79.9 ± 0.3 |
| C#CC=N | -10.3 ± 0.3 | 83.4 ± 0.3 |

C=C=C(C)/N=C(/[SiH3])C(C)=N

| product | reaction energy (kcal/mol) | barrier (kcal/mol) |
|---|---|---|
| C=C1NC(C)=C([SiH3])N=C1C | -46.8 ± 0.7 | 15.7 ± 0.7 |
| C=C1C(C)=NC1([SiH3])C(C)=N | -17.0 ± 0.7 | 23.6 ± 0.7 |
| C=C1N=C([SiH3])C(C)(N)C1=C | -32.6 ± 0.7 | 43.4 ± 0.7 |
| C=CC1(C)N=C([SiH3])C(=C)N1 | -30.8 ± 0.7 | 44.9 ± 0.7 |
| C=C/C(C)=N\C(=[SiH2])C(C)=N | -4.6 ± 0.7 | 52.0 ± 0.7 |
| C=C(C)/C(C)=N\C([SiH3])=C=N | -10.1 ± 0.7 | 58.0 ± 0.7 |

N=COC=C=O.OC12CN1C2

| product | reaction energy (kcal/mol) | barrier (kcal/mol) |
|---|---|---|
| N=COCC(=O)OC12CN1C2 | -46.5 ± 0.8 | 33.6 ± 0.8 |
| N=COCC(=O)[C@H]1N2C[C@]12O | -38.6 ± 0.8 | 52.4 ± 0.8 |

CO[C@]1(ON)C[C@@H]1N

| product | reaction energy (kcal/mol) | barrier (kcal/mol) |
|---|---|---|
| COC(=O)CC(N)N | -80.1 ± 0.6 | 29.7 ± 2.1 |
| COC1(C(N)N)CO1 | -39.3 ± 0.6 | 57.3 ± 0.6 |
| CO[C@]1(ON)[CH-][C@@H]1[NH3+] | 61.3 ± 0.6 | 68.3 ± 0.6 |
| COC(C)(C=N)ON | -15.7 ± 0.6 | 74.2 ± 0.6 |

BO.C#CP(C)C

| product | reaction energy (kcal/mol) | barrier (kcal/mol) |
|---|---|---|
| C=C(BO)P(C)C | -46.2 ± 0.5 | 15.0 ± 0.5 |
| CP(C)#CCBO | 3.8 ± 0.6 | 30.0 ± 0.5 |
| BOC(=C)P(C)C | -24.0 ± 0.5 | 52.8 ± 0.5 |
| B/C(=C/O)P(C)C | -8.3 ± 0.5 | 66.0 ± 0.5 |